Calculated start, saddle point and product (electronic energies, gas phase; machine-learned potential, ±1.4 kcal/mol)

S=C1C=C2NOC(O1)O2 → N=C1O[C@H]2OC(=S)[C@@H]1O2 ([1,3] shift of a group)

12
reactant, positions in Å
S 3.22 -0.28 -0.59
C 1.62 -0.17 -0.35
C 0.95 0.69 0.65
C -0.37 0.87 0.39
N -1.36 0.22 1.16
O -1.26 -1.06 0.38
C -0.63 -0.72 -0.87
O 0.76 -1.07 -0.92
O -0.71 0.65 -0.96
H 1.36 0.77 1.63
H -2.28 0.56 0.88
H -1.11 -1.26 -1.68

12
transition state, 9.3 kcal/mol above the reactant
S 3.21 -0.39 -0.43
C 1.59 -0.22 -0.33
C 0.95 0.69 0.61
C -0.41 0.83 0.42
N -1.30 0.44 1.32
O -1.27 -1.25 0.24
C -0.68 -0.77 -0.89
O 0.76 -1.04 -1.01
O -0.78 0.64 -0.90
H 1.47 0.97 1.52
H -2.24 0.50 0.93
H -1.11 -1.21 -1.78

12
product, -76.2 kcal/mol relative to the reactant
S 2.97 0.09 -0.32
C 1.43 -0.35 -0.34
C 0.40 -0.42 0.78
C -0.56 0.72 0.46
N -0.73 1.79 1.08
O -0.39 -1.53 0.31
C -0.60 -0.97 -0.94
O 0.72 -0.74 -1.44
O -1.20 0.29 -0.69
H 0.75 -0.52 1.79
H -1.42 2.38 0.63
H -1.18 -1.56 -1.62

Changing bonds at start, saddle and product (Å; atoms numbered as listed): N5-O6 1.50, 2.01, 3.42; C3-O6 2.83, 2.97, 1.44


Nn1ccoc1=S → N=[N+]1[CH-]COC1=S ([1,4] hydrogen shift)

11
reactant, positions in Å
N 1.56 0.46 -0.84
N 0.36 0.13 -0.23
C -0.80 0.89 -0.33
C -1.72 0.25 0.41
O -1.15 -0.88 0.95
C 0.15 -0.95 0.56
S 1.23 -2.11 0.97
H 2.25 0.56 -0.10
H 1.85 -0.36 -1.37
H -0.84 1.79 -0.91
H -2.74 0.44 0.64

11
transition state, 96.2 kcal/mol above the reactant
N 1.33 0.65 -0.41
N 0.36 -0.27 -0.87
C -0.78 0.53 -0.84
C -1.03 0.52 0.55
O -0.71 -0.80 1.02
C 0.19 -1.28 0.14
S 0.96 -2.68 0.24
H 0.23 1.04 0.65
H 2.21 0.14 -0.35
H -0.79 1.40 -1.47
H -1.83 0.96 1.11

11
product, 29.8 kcal/mol relative to the reactant
N 1.54 0.02 -1.53
N 0.61 0.04 -0.63
C -0.31 0.97 -0.42
C -1.16 0.58 0.72
O -0.62 -0.69 1.12
C 0.41 -1.03 0.36
S 1.31 -2.35 0.45
H -1.09 1.25 1.59
H 2.04 -0.86 -1.37
H -0.35 1.87 -1.01
H -2.21 0.42 0.48

Bond lengths, start to saddle to product (Å; atoms in order): N1-H8 1.02, 1.58, 4.26; C4-H8 4.01, 1.37, 1.09


CN1SC2COC=C2N1C → C/N=[S+]/C1COC=C1[N-]C (ring opening)

20
reactant, positions in Å
C -2.13 -0.59 1.37
N -1.39 0.49 0.72
S -1.57 0.45 -1.02
C -0.24 -0.77 -1.15
C 0.71 -0.70 -2.34
O 2.04 -0.78 -1.78
C 1.93 -0.28 -0.50
C 0.67 -0.25 -0.06
N 0.01 0.33 1.04
C 0.58 1.61 1.45
H -3.19 -0.46 1.13
H -1.81 -1.59 1.05
H -1.99 -0.50 2.44
H -0.61 -1.77 -0.96
H 0.60 -1.51 -3.05
H 0.62 0.27 -2.85
H 2.85 0.00 -0.02
H 0.06 1.95 2.34
H 1.63 1.45 1.70
H 0.50 2.36 0.66

20
transition state, 26.1 kcal/mol above the reactant
C -2.51 1.03 0.92
N -1.37 0.63 0.09
S -1.78 -0.59 -0.95
C -0.08 -1.12 -1.28
C 0.68 -0.43 -2.41
O 2.03 -0.28 -1.93
C 1.94 -0.23 -0.58
C 0.75 -0.69 -0.08
N 0.18 -0.66 1.12
C 0.89 0.14 2.10
H -3.11 1.76 0.39
H -3.14 0.19 1.22
H -2.10 1.51 1.81
H -0.13 -2.20 -1.40
H 0.72 -1.00 -3.34
H 0.27 0.57 -2.59
H 2.83 0.07 -0.05
H 0.26 0.28 2.98
H 1.80 -0.38 2.42
H 1.17 1.12 1.70

20
product, 19.2 kcal/mol relative to the reactant
C -2.63 2.05 -0.17
N -1.49 1.18 -0.43
S -1.90 -0.38 -0.46
C -0.29 -1.09 -0.86
C 0.40 -0.40 -2.04
O 1.46 0.41 -1.48
C 1.63 0.06 -0.20
C 0.70 -0.87 0.27
N 0.57 -1.47 1.42
C 1.57 -1.13 2.41
H -3.02 2.44 -1.12
H -3.45 1.56 0.36
H -2.29 2.90 0.41
H -0.48 -2.15 -1.03
H 0.86 -1.13 -2.70
H -0.26 0.26 -2.60
H 2.42 0.57 0.32
H 1.38 -1.69 3.32
H 2.58 -1.36 2.06
H 1.54 -0.06 2.66

Bond lengths, start to saddle to product (Å; atoms in order): N2-N9 1.44, 2.26, 3.83